Isomers by computed energy, kJ/mol (gas phase, electronic energies; best shapes found; ±3 kJ/mol)

| isomer | energy |
|---|---|
| CC1=COCC/C1=C(\N)C#N | 0 |
| CC1=COCCC1C(=N)C#N | 16 |
| CC1=COCC(C(=N)C#N)C1 | 21 |
| CC1=COC[C@H]2[C@@H]1[C@@]2(N)C#N | 60 |
| C=CC(N)(C#N)/C=C(/C)C=O | 74 |

| isomer | energy |
|---|---|
| COC(O)CS(C)=O | 0 |
| [CH2-][S+](O)CC(O)OC | 120 |
| COC(O)[CH-][S+](C)O | 128 |

| isomer | energy |
|---|---|
| C/N=C(/N)SNC(C)=O | 0 |
| C=C(O)NSC(=N)NC | 90 |
| C=C1NSC(N)(NC)O1 | 108 |
| C=C(NS)O/C(N)=N\C | 128 |
| C=C([O-])NSC(=[NH2+])NC | 167 |

| isomer | energy |
|---|---|
| COC(O)(CC(=O)O)SC | 0 |
| COC1(SC)CC(O)(O)O1 | 98 |
| COC(O)(C=C(O)O)SC | 101 |

| isomer | energy |
|---|---|
| CSC1CCO1 | 0 |
| COCCC=S | 0 |
| CSC1[CH-]C[OH+]1 | 361 |

| isomer | energy |
|---|---|
| N#CSC(F)C(=N)N | 0 |
| N/C(CF)=N\N=C=S | 56 |
| NC1=[NH+]N=C([S-])C1F | 121 |
| N/C(=C\F)NN=C=S | 147 |
| NC(=C\F)/N=N/C=S | 169 |

| isomer | energy |
|---|---|
| CC1=CNC(C)(C)NC1 | 0 |
| CC(C)=N/C=C(/C)CN | 49 |
| C=C(C)N/C=C(/C)CN | 60 |
| C=C(C)/N=C/C(C)CN | 62 |

| isomer | energy |
|---|---|
| CC[C@H]1C[C@H](C)[SiH2]O1 | 0 |
| CC1CCCCO[SiH2]1 | 7 |
| C[C@H]1C[C@@H]1CCO[SiH3] | 131 |
| CC([SiH3])/C=C/CCO | 200 |
| C[C@H]([SiH3])C[C@@H]1CCO1 | 242 |

| isomer | energy |
|---|---|
| C=[NH+][N-]C(C)NC=S | 0 |
| C[C@H]1N[C@H]2SCNN12 | 14 |
| CC1N=CN1NCS | 38 |

| isomer | energy |
|---|---|
| Cc1ncc(F)cc1F | 0 |
| CC1=C(F)C2C(F)=CN12 | 340 |
| C=C1N2C[C@]3(F)[C@H]2[C@]13F | 408 |
| C[C@@]12[C@H]3C(F)=C([C@H]1F)N32 | 511 |